Computed reactions and their energies (electronic energies, gas phase; reactants and products apart; closed-shell steps only; machine-learned potential)

Reactions of C1NNCON1.P[C@H]1C2=C[C@H]21

| product | reaction energy (kcal/mol) | kind |
|---|---|---|
| OCNNC/N=C1/C=CC1P | -99 ± 1 |  |

---

Reactions of C=C(N)C(N)(C#N)CC

| product | reaction energy (kcal/mol) | kind |
|---|---|---|
| CC[C@]1(C#N)N[C@]1(C)N | 11 ± 1 |  |
| [CH-]=C([NH3+])C(N)(C#N)CC | 76 ± 1 | [1,3] hydrogen shift |
| C=C1NN[C]C1(N)CC | 61 ± 1 |  |
| CC[C@]1(C#N)NC[C@H]1N | 13 ± 1 |  |

---

Reactions of C=C1C(=N)N(C)P(C)C1Cl

| product | reaction energy (kcal/mol) | kind |
|---|---|---|
| C=C1C(=N)N(C)P(Cl)C1C | -23 ± 1 |  |
| C=PC(Cl)C(=C)/C(N)=N/C | 31 ± 1 |  |
| C=[N+]1C([NH-])=C(C)C(Cl)P1C | 34 ± 2 | [1,5] hydrogen shift |
| C=C(C#N)C(Cl)P(C)NC | 11 ± 1 |  |
| C=CC(Cl)P(C)N(C)C#N | 17 ± 1 |  |

---

Reactions of COCSC(F)=C=O

| product | reaction energy (kcal/mol) | kind |
|---|---|---|
| O=CC1(F)COCS1 | -31 ± 1 |  |
| COCF.O=C=C=S | 25 ± 2 |  |
| CC1(F)SCOC1=O | -54 ± 1 |  |
| C=O.CC(=O)C(F)=S | -12 ± 1 | loss of formaldehyde |
| C=O.CSC(F)=C=O | 9 ± 1 | loss of formaldehyde |